Calculated reactions, lowest barriers found (gas phase, electronic energies; products apart; from a machine-learned potential, ±0.6 kcal/mol)

CC(O)(O)C(=N)SN
→ CC(=O)C(=N)SN.O: barrier 48 kcal/mol, reaction energy 9 kcal/mol
→ C=C(O)C(=N)SN.O: barrier 73 kcal/mol, reaction energy 15 kcal/mol
→ CC(=O)O.N=CSN: barrier 79 kcal/mol, reaction energy 3 kcal/mol
→ C.N=C(SN)C(=O)O: barrier 85 kcal/mol, reaction energy 3 kcal/mol
C/C(C=S)=C1\OC1C
→ CC1=CSC(C)C1=O: barrier 9 kcal/mol, reaction energy -49 kcal/mol
→ CCC(=O)C(C)=C=S: barrier 26 kcal/mol, reaction energy -27 kcal/mol
NC(N)(CO)SC(=O)F
→ NC(N)(O)CSC(=O)F: barrier 52 kcal/mol, reaction energy -10 kcal/mol
→ N=C(N)CO.OC(F)=S: barrier 58 kcal/mol, reaction energy 19 kcal/mol
→ NC1(N)COC(O)(F)S1: barrier 63 kcal/mol, reaction energy 3 kcal/mol
C=C[Si@](C)([C@@H](C)F)N(C)C
→ C=C[Si@](C)(F)[C@H](C)N(C)C: barrier 44 kcal/mol, reaction energy -28 kcal/mol
→ C=C[Si](C)(C=C)N(C)C.F: barrier 54 kcal/mol, reaction energy 10 kcal/mol
→ C=C=[Si](C)N(C)C.CCF: barrier 93 kcal/mol, reaction energy 55 kcal/mol
→ C[C@@H](F)[Si@@]1(C)[C@H](C)CN1C: barrier 99 kcal/mol, reaction energy -2 kcal/mol
C/C(CS)=C(/N)SN
→ C=C(C)C(=N)SN.S: barrier 28 kcal/mol, reaction energy 14 kcal/mol
→ C[C@]1([C@@H](N)SN)CS1: barrier 60 kcal/mol, reaction energy 1 kcal/mol
C[BH2-][OH+]CC(C)=O
→ CBOCC(C)=O.[H][H]: barrier 25 kcal/mol, reaction energy -15 kcal/mol
→ BOCC(C)=O.C: barrier 32 kcal/mol, reaction energy -17 kcal/mol
→ CBO/C=C(/C)O.[H][H]: barrier 36 kcal/mol, reaction energy -7 kcal/mol
→ C=C(C)O.CBO: barrier 54 kcal/mol, reaction energy -29 kcal/mol
→ CBO.CC(C)=O: barrier 67 kcal/mol, reaction energy -40 kcal/mol
→ CBO.CCC=O: barrier 83 kcal/mol, reaction energy -33 kcal/mol